Calculated reaction energies (gas phase, no zero-point energy; relative to the pair in contact; products in contact; from a machine-learned potential, ±0.7 kcal/mol)

Reactant: N=C=NCC1CO1.[Br-]
Product: N=C=NCC(Br)C[O-]
Reaction energy: 18.3 kcal/mol

Reactant: N=C=NCC1CO1.[Br-]
Product: BrCC1CO1.N#C[NH-]
Reaction energy: 24.0 kcal/mol